Easiest computed reactions found for CC1=CC(=O)NC1=O, by partner (gas phase, no zero-point energy; relative to separate molecules; ±0.8 kcal/mol)

| partner | products | barrier (kcal/mol) | reaction energy (kcal/mol) |
|---|---|---|---|
| ozone | C[C@]12OOO[C@H]1C(=O)NC2=O | 5.1 | -50.4 |
| nitrone | CN1C[C@H]2C(=O)NC(=O)[C@@]2(C)O1 | 8.9 | -32.5 |
| hydrogen bromide | CC1=CC(O)(Br)NC1=O | 14.6 | +2.9 |
| 2-methoxybutadiene | COC1=CC[C@H]2C(=O)NC(=O)[C@@]2(C)C1 | 16.0 | -43.4 |
| hydrazoic acid | C[C@]12NN=N[C@H]1C(=O)NC2=O | 19.0 | -20.2 |
| phenol | CC1=C[C@](O)([C@@H]2C=CC=CC2=O)NC1=O | 29.1 | +14.5 |
| methyl vinyl ether | COC(C)OC1=NC(=O)C(C)=C1 | 33.5 | -1.3 |
| hydrazine | CC1(NN)CC(=O)NC1=O | 34.6 | -23.3 |